Reactions found by calculation (gas phase, electronic energies; reactants and products apart; from a machine-learned potential)

C1CC2=N[B:1]2C1.O=C/N=C\[NH2:2] → O=C/N=C\[NH2+:2][B-:1]12CCCC1=N2 (addition): formed B1–N2; activation energy -5.3 ± 0.8 kcal/mol   ΔE = -26.1 ± 0.8 kcal/mol

C1C[CH2:1]B2N=C12.N/[CH:2]=N\C=[O:3] → N[C@H:2](/N=C\[OH:3])[C@H:1]1CCC2=NB21 (addition): broken C1–H4; formed C1–C2, H4–O3; activation energy 49.7 ± 0.8 kcal/mol   ΔE = -9.7 ± 0.8 kcal/mol

CC1=NS[CH2:3][CH:2]1[BH2:1] → Cc1ns[cH:3][cH:2]1.[BH3:1] (fragmentation): broken B1–C2, C3–H4; formed B1–H4; activation energy 13.8 ± 0.5 kcal/mol   ΔE = 11.3 ± 0.5 kcal/mol

CC1=[N:3]SC[CH:2]1[BH2:1] → CC1=[CH:2]CS[N:3]1[BH2:1] ([1,3] shift of a group): broken B1–C2; formed B1–N3; activation energy 16.4 ± 0.5 kcal/mol   ΔE = -24.3 ± 0.5 kcal/mol

B[CH:1]1C[S:2]N=C1C → [BH2-]=[C:1]1C[SH+:2]N=C1C (hydrogen shift): broken C1–H3; formed S2–H3; activation energy 41.1 ± 0.5 kcal/mol   ΔE = 23.4 ± 0.5 kcal/mol

B[CH:1]1C(C)=N[S:3][CH2:2]1 → B/[C:1](=C(\C)N=[S:3])[CH3:2] (rearrangement): broken C1–H4, C2–S3; formed C2–H4; activation energy 71.7 ± 0.5 kcal/mol   ΔE = 33.5 ± 2.1 kcal/mol

O1[C@H]2[SiH2:3][C@@H:4]12.O=[c:1]1c(Br)co[o:2]1 → O=[C:1]1/C(Br)=C\O[O:2][SiH2:3][C@@H]2O[C@@H:4]21 (two become one): broken C1–O2, Si3–C4; formed C1–C4, O2–Si3; activation energy 23.7 ± 0.8 kcal/mol   ΔE = -57.3 ± 0.8 kcal/mol

O1[C@H]2[SiH2:3][C@@H:4]12.O=c1oo[cH:1][c:2]1Br → O=C1OO[C@H:1]2[C@:2]1(Br)[SiH2:3][C@@H]1O[C@@H:4]12 (two become one): broken Si3–C4; formed C1–C4, C2–Si3; activation energy 28.6 ± 0.8 kcal/mol   ΔE = -67.1 ± 0.8 kcal/mol